Calculated reactions (gas phase, no zero-point energy; closed-shell steps only; machine-learned potential, ±2 kJ/mol)

C1=N[CH:2]([CH3:1])[S:3]OC1>>C(/CO[SH:3])=N/[CH:2]=[CH2:1]
broken C1–H4, C2–S3; formed S3–H4
activation energy 258 kJ/mol, ΔE +104 kJ/mol

C[CH:1]1N=C[CH2:2]O[S:3]1>>C/[CH:1]=N\C=[CH:2]/O[SH:3]
broken C1–S3, C2–H4; formed S3–H4
activation energy 267 kJ/mol, ΔE +89 kJ/mol

C[CH:1]1N=CC[O:2][S:3]1>>C[C:1](/N=C\C[OH:2])=[S:3]
broken C1–H4, O2–S3; formed O2–H4
activation energy 269 kJ/mol, ΔE -35 kJ/mol